Computed reactions and their energies (gas phase, no zero-point energy; reactants and products apart; closed-shell steps only; machine-learned potential)

reaction, reaction energy (kcal/mol)
N#CC1CC(=O)C=N1 -> N#CC1=[NH+]C=C([O-])C1 | +14.6 ± 0.6
N#CC1CC(=O)C=N1 -> O=C1C=NC2(C=N2)C1 | +34.6 ± 0.6
N#CC1CC(=O)C=N1 -> N#CC1C=C(O)C=N1 | +7.1 ± 0.6
N#CC1CC(=O)C=N1 -> C=NC(C#N)C=C=O | +26.6 ± 0.6
N#CC1CC(=O)C=N1 -> N#CC1CC(O)=C=N1 | +71.7 ± 2.1
N#CC1CC(=O)C=N1 -> N#CC1=NC=C(O)C1 | +5.6 ± 0.6
N#CC1CC(=O)C=N1 -> O=C1CC2=CN3C1N23 | +100.1 ± 0.6
C=C=C=C(C)C#CN -> CC1=C=C(N)CC#C1 | +33.8 ± 0.6
C=C=C=C(C)C#CN -> C#CC1=C(C)C/1=C\N | +14.6 ± 0.6
C=C=C=C(C)C#CN -> C=C(C#CC)C#CN | -7.9 ± 0.6
C=C1CCOC1(C)SC -> C=S.CC1=C(C)OCC1 | +23.9 ± 0.7
C=C1CCOC1(C)SC -> C=C1CCOC1=C.CS | +22.6 ± 0.6
C=C1CCOC1(C)SC -> C=C(CCO)C(=C)SC | +13.0 ± 0.6
C=C1CCOC1(C)SC -> CS/C(C)=C(/C)CC=O | +1.1 ± 0.7
C=C1CCOC1(C)SC -> CS/C(C)=C(\C)CC=O | +1.9 ± 0.7
C=C1CCOC1(C)SC -> C=C1CCOSC1(C)C | +7.1 ± 0.6
[SiH3]OC1CCCC1=S -> [O-][SiH2][SH+]C1=CCCC1 | +10.6 ± 0.6
[SiH3]OC1CCCC1=S -> C1C[C-]2[SH+][SiH2]OC2C1 | +32.4 ± 0.6
[SiH3]OC1CCCC1=S -> C1C[C@H]2O[SiH2]S[C@H]2C1 | -38.4 ± 0.6
[SiH3]OC1CCCC1=S -> [SiH3]OC1CCC=C1S | +0.3 ± 0.6
[SiH3]OC1CCCC1=S -> O[SiH3].S=C1C=CCC1 | +6.4 ± 0.6
COC(C)C1([SiH2]C)CC1 -> C=CC1([SiH2]C)CC1.CO | +18.4 ± 0.6
COC(C)C1([SiH2]C)CC1 -> C/C=C(\[SiH2]C)C(C)OC | -6.2 ± 0.6
COC(C)C1([SiH2]C)CC1 -> CC/C([SiH2]C)=C(\C)OC | -9.0 ± 0.6
CC[C@]1(C)CO[C@]1(C)OC -> C=O.CC/C(C)=C(/C)OC | +20.9 ± 0.5
CC[C@]1(C)CO[C@]1(C)OC -> C=C(C)CC.COC(C)=O | -11.8 ± 0.5
CC[C@]1(C)CO[C@]1(C)OC -> C=C(OC)C(C)(CC)CO | -1.7 ± 0.4
BN=C=O.CC(Cl)CCP -> BNC(=O)PCCC(C)Cl | -17.9 ± 0.7
BN=C=O.CC(Cl)CCP -> B/N=C\OPCCC(C)Cl | -6.3 ± 0.7
BN=C=O.CC(Cl)CCP -> BN=COPCCC(C)Cl | -3.2 ± 0.7
BN=C=O.CC(Cl)CCP -> BNC(=O)CC(Cl)CCP | -16.0 ± 0.7
BN=C=O.CC(Cl)CCP -> BNC(=O)[C@H](CP)[C@@H](C)Cl | -15.7 ± 0.7
COC1=C(C)C(=C=N)N(C)C1 -> C=[N+]1CC(OC)=C(C)[C-]1C=N | +2.3 ± 0.8
CNC1CCC=C1CO -> CN.OCC1=CCC=C1 | +15.7 ± 0.6
CNC1CCC=C1CO -> CN[C@]12CC[C@H]1[C@H]2CO | +30.0 ± 0.6
CNC1CCC=C1CO -> C=C1C=CCC1NC.O | +9.1 ± 0.6
CNC1CCC=C1CO -> C=O.CNC1C=CCC1 | +22.2 ± 0.6
CNC1CCC=C1CO -> C/N=C/CC/C=C/CO | +11.8 ± 0.6
CNC1CCC=C1CO -> CC/C=C(\C=N\C)CO | +7.7 ± 0.7
CNC1CCC=C1CO -> CC/C=C(\C=N/C)CO | +13.8 ± 0.6
CNC1CCC=C1CO -> C=C/C(CO)=C(\C)NC | +10.5 ± 0.7
N=C(C(O)S)C(O)(O)P -> N[C@]1(C(O)(O)P)S[C@@H]1O | -2.3 ± 0.6
N=C(C(O)S)C(O)(O)P -> N=C(C=S)C(O)(O)P.O | +12.6 ± 0.6
N=C(C(O)S)C(O)(O)P -> N=C(C(=O)P)C(O)S.O | +8.3 ± 0.6
N=C(C(O)S)C(O)(O)P -> N=C(C=O)C(O)(O)P.S | +13.8 ± 0.6
N=C(C(O)S)C(O)(O)P -> N=C(C(O)=P)C(O)S.O | +10.9 ± 0.6
N=C(C(O)S)C(O)(O)P -> N/C(=C(/O)S)C(O)(O)P | +3.8 ± 0.6
CC(C)=C1C=N[C@H](O)[C@@H]2C=C12 -> C=C(C)C1=C2C[C@H]2[C@@H](O)N=C1 | -10.6 ± 0.8
CC(C)=C1C=N[C@H](O)[C@@H]2C=C12 -> CC(C)=C(C=N)C1=CC1C=O | -4.2 ± 0.8
CC(C)=C1C=N[C@H](O)[C@@H]2C=C12 -> CC(C)=C(/C=N\C=O)C1=CC1 | -0.4 ± 0.8
C=NCC(C)(Br)CPC=O -> Br.C=N/C=C(\C)CPC=O | +16.6 ± 0.7
C=NCC(C)(Br)CPC=O -> C=NCC(C)(Br)C/P=C/O | +5.5 ± 0.7
C=NCC(C)(Br)CPC=O -> C=NC[C@H](C)[C@@H](Br)PC=O | +4.0 ± 0.7
C=NCC(C)(Br)CPC=O -> C=C(Br)CPC=O.C=NC | +28.8 ± 0.7
C=NCC(C)(Br)CPC=O -> C=NCC(C)(Br)C/P=C\O | +3.8 ± 0.7
C=NCC(C)(Br)CPC=O -> CN1CC(C)(Br)CP1C=O | -21.4 ± 0.7
C=NCC(C)(Br)CPC=O -> CC1(Br)CNCP(C=O)C1 | -17.4 ± 0.7
C=NCC(C)(Br)CPC=O -> C=NCC(C)Br.C=PC=O | +26.1 ± 0.7